Computed reactions and their energies (electronic energies, gas phase; ±3 kJ/mol)

reaction, reaction energy (kJ/mol)
C[C@H]1NC=C2NC[C@@]21Cl>>C[C@H]1N[C@@H](Cl)C2=C1CN2,20
C[C@H]1NC=C2NC[C@@]21Cl>>CC1=[NH+][CH-][C@H]2NC[C@]12Cl,172
C[C@H]1NC=C2NC[C@@]21Cl>>C[C@H]1N[C-]=C2[NH2+]C[C@@]21Cl,229
C[C@H]1NC=C2NC[C@@]21Cl>>C=CC1(Cl)CN/C1=C/N,-11
C[C@H]1NC=C2NC[C@@]21Cl>>C[C@H]1NCC2=NC[C@@]21Cl,-21